Calculated reactions, lowest barriers found (gas phase, no zero-point energy; relative to the pair in contact; products in contact; machine-learned potential, ±3 kJ/mol)

CS(=O)CC=N.[OH-]

| product | reaction energy (kJ/mol) | barrier (kJ/mol) |
|---|---|---|
| CS(=O)/C=C\[NH-].O | -50 | 16 |
| C=S([O-])CC=N.O | 11 | 29 |

* * *

CC(=N)Cc1ccccc1.[F-]

| product | reaction energy (kJ/mol) | barrier (kJ/mol) |
|---|---|---|
| C/C([NH-])=C\c1ccccc1.F | 27 | 40 |
| C=C(C)[NH-].Fc1ccccc1 | 163 | 225 |
| CF.N=[C-]Cc1ccccc1 | 256 | 412 |